Isomers by computed energy, kcal/mol (gas phase, electronic energies; best shapes found; from a machine-learned potential, ±0.7 kcal/mol)

C=CC(=O)C(=O)NC < C=CC(=O)/C(O)=N\C < C=C=C(O)C(=O)NC < CNC(=O)C1=CCO1 < C=CC1(O)C(=O)N1C
0.0, 18.9, 20.6, 27.2, 43.1

O=CC(/C=C/[N+](=O)[O-])C1CC1 < O=C/C(=C\C=[N+](\[O-])O)C1CC1 < O=CO/[N+]([O-])=C\C=C/C1CC1 < O=C[C@@H](C1CC1)[C@H]1C=[N+]([O-])O1 < O=CC(C=C=[N+]([O-])O)C1CC1
0.0, 3.6, 5.6, 17.6, 39.7